Isomers, calculated energies in kcal/mol (gas phase, electronic energies; best shapes found; machine-learned potential)

| isomer | energy |
|---|---|
| CC#CN(C)C(=O)/C=C\N | 0 |
| CC#CN(C)/C(O)=C/C=N | 15 ± 1 |
| CC1=C=[N+](C)C([O-])=CC1N | 45 ± 2 |

---

| isomer | energy |
|---|---|
| CC1N=CCS1 | 0 |
| C=CNC(C)=S | 4 ± 1 |
| C/C=N/C(C)=S | 9 ± 1 |
| C/C=N\C(C)=S | 10 ± 1 |
| C=C/N=C(\C)S | 16 ± 1 |
| C=CNC(=C)S | 22 ± 1 |
| C=C([S-])/[NH+]=C\C | 37 ± 1 |